[1,4] hydrogen shift, calculated reaction energy and barrier (gas phase, no zero-point energy; closed-shell steps only)

(reaction energy, barrier; kcal/mol)
[O-]CC(Cl)C1CCC1 → OCC(Cl)[C-]1CCC1: 22.6 ± 0.6, 28.7 ± 0.6
CCC1=COCC(SN)=C1 → CCC1=COCC(=S=N)C1: 19.6 ± 0.7, 78.2 ± 2.1
C=C/C(=C/C)OCF → C=C[C-](CC)/[O+]=C\F: 46.7 ± 2.1, 65.0 ± 0.6
CC(SN)=C1CC1 → CC(=S=N)C1CC1: 8.0 ± 0.5, 74.0 ± 2.1
C=C1OCCN(CC)C1=S → CCN1CC=[O+]C(C)=C1[S-]: 33.2 ± 0.7, 84.1 ± 2.1
CC1CC(N=O)=C(Cl)N1N → CC1C=C([N-]O)C(Cl)=[N+]1N: 25.2 ± 0.7, 43.1 ± 0.7